Loss of methanol, calculated (gas phase, electronic energies; products apart; closed-shell steps only)

barrier, reaction energy in kcal/mol
COC(O)(Cl)CO>>CO.O/C=C(\O)Cl  82.1 ± 0.5  29.2 ± 0.5
C=C(NC)[C@@H](S)N[C@H](C)CO>>C=C(NC)C(S)/N=C\C.CO  109.1 ± 0.8  24.0 ± 0.8
COC(C)(Br)C(=O)CO>>C=C(Br)C(=O)CO.CO  77.5 ± 0.6  22.4 ± 0.6
CCC(C=N)C(C)(C)OC>>C=C(C)C(C=N)CC.CO  67.1 ± 0.7  16.2 ± 0.7
C=C[C@@H](O)[C@](O)(NC)OC>>C=CC(O)/C(O)=N\C.CO  59.4 ± 0.7  14.3 ± 0.7
CO/C(O)=C(\C)Br>>CC(Br)=C=O.CO  48.0 ± 0.5  21.5 ± 0.5
OC[C@@](F)(S)[C@H](Cl)Br>>CO.FC(=S)C(Cl)Br  81.8 ± 0.6  23.1 ± 0.6
CC(C)C(O)(CO)CCO>>CC(C)C(=O)CCO.CO  84.8 ± 2.1  11.5 ± 0.4
N=C(CO)CC=O>>CO.N#CCC=O  104.6 ± 0.6  12.0 ± 0.5
COC1(C)OCCN=C1C>>CC1=C(C)OCC=N1.CO  62.7 ± 0.7  20.0 ± 0.7
COC(C)(S)CCC=O>>CC(=S)CCC=O.CO  37.8 ± 0.6  13.4 ± 0.6
CNC(N)(C=O)OC>>C/N=C(/N)C=O.CO  42.8 ± 0.6  8.9 ± 0.6